Easiest reactions found, calculated (gas phase, no zero-point energy; products apart; closed-shell steps only; from a machine-learned potential)

C=C(C)C1CCCC1
→ CC1(C)[C@@H]2CCC[C@@H]21: activation energy 76 ± 2 kcal/mol, ΔE = 6 ± 1 kcal/mol
→ C[C@@]12CCCC[C@@H]1C2: activation energy 93 ± 2 kcal/mol, ΔE = 3 ± 1 kcal/mol
→ C.C#CC1CCCC1: activation energy 119 ± 1 kcal/mol, ΔE = 33 ± 1 kcal/mol  (loss of methane)
BrC1CCCC1
→ Br.C1=CCCC1: activation energy 50 ± 1 kcal/mol, ΔE = 21 ± 1 kcal/mol  (loss of hydrogen bromide)
→ Br.C1C[C@H]2C[C@@H]12: activation energy 74 ± 1 kcal/mol, ΔE = 50 ± 1 kcal/mol  (loss of hydrogen bromide)
→ C=CCCCBr: activation energy 93 ± 1 kcal/mol, ΔE = 17 ± 1 kcal/mol
→ BrC1C=CCC1.[H][H]: activation energy 114 ± 2 kcal/mol, ΔE = 34 ± 1 kcal/mol  (loss of hydrogen)
C=C[C@@H]1CC[C@H](Br)C1
→ Br.C=CC1C=CCC1: activation energy 51 ± 1 kcal/mol, ΔE = 20 ± 1 kcal/mol  (loss of hydrogen bromide)
→ Br.C=CC1CC=CC1: activation energy 54 ± 1 kcal/mol, ΔE = 20 ± 1 kcal/mol  (loss of hydrogen bromide)
→ C=C[C@@H]1CCC[C@@H]1Br: activation energy 63 ± 1 kcal/mol, ΔE = 0 ± 1 kcal/mol
N#CC[C@@H]1CC[C@@H](OC(F)(F)F)C1
→ N#CCC1CC=CC1.OC(F)(F)F: activation energy 58 ± 1 kcal/mol, ΔE = 15 ± 1 kcal/mol
→ N#CCC1C=CCC1.OC(F)(F)F: activation energy 62 ± 1 kcal/mol, ΔE = 16 ± 1 kcal/mol
→ C=C=N.FC(F)(F)OC1CC=CC1: activation energy 74 ± 1 kcal/mol, ΔE = 50 ± 1 kcal/mol
→ FC(F)(F)O[C@H]1C[C@@H]2C[C]N[C@@H]2C1: activation energy 90 ± 1 kcal/mol, ΔE = 37 ± 1 kcal/mol
→ N=C=C[C@@H]1CC[C@@H](OC(F)(F)F)C1: activation energy 94 ± 1 kcal/mol, ΔE = 28 ± 1 kcal/mol
→ N=C1C[C@@H]2CC[C@@H](OC(F)(F)F)[C@H]12: activation energy 102 ± 1 kcal/mol, ΔE = 20 ± 1 kcal/mol
→ C=C=N.FC(F)(F)OC1C=CCC1: activation energy 135 ± 2 kcal/mol, ΔE = 50 ± 1 kcal/mol